Computed reactions and their energies (electronic energies, gas phase; relative to separate molecules; closed-shell steps only; ±1.8 kJ/mol)

reaction, reaction energy (kJ/mol)
C#N.CSCBr>>CSC(Br)C=N  -37
C#N.CSCBr>>N=CCSCBr  -29